Computed reactions, easiest found (electronic energies, gas phase; products apart; machine-learned potential)

{"reactant": "CC1=C(N)C(=O)C1C", "reactions_kj_mol": [{"product": "C/C=C(\\C)C(N)=C=O", "barrier": 140, "reaction_energy": 49, "error": 2, "type": "ring opening"}, {"product": "C/C=C(/C)C(N)=C=O", "barrier": 150, "reaction_energy": 59, "error": 2, "type": "ring opening"}, {"product": "C[C@@H]1[C@]2(C)C(=N)[C@@]12O", "barrier": 220, "reaction_energy": 166, "error": 2}, {"product": "C[C@@H]1[C@@]2(C)C(=N)[C@]12O", "barrier": 220, "reaction_energy": 163, "error": 2}, {"product": "CC#CN.CC=C=O", "barrier": 280, "reaction_energy": 205, "error": 2, "type": "retro-[2+2] cycloaddition"}, {"product": "CC1=C(C)C([O-])C1=[NH2+]", "barrier": 307, "reaction_energy": 183, "error": 2, "type": "[1,2] hydrogen shift"}, {"product": "CC1=[C-][NH2+]C(=O)C1C", "barrier": 341, "reaction_energy": 191, "error": 9, "type": "[1,2] shift of a group"}, {"product": "CC1=C(N)C(O)=C1C", "barrier": 401, "reaction_energy": 215, "error": 2, "type": "[1,3] hydrogen shift"}]}